Calculated reaction energies (electronic energies, gas phase; products apart, ions in contact; closed-shell steps only)

From C=CC1=CCSC=CN1
→ C1=CSCC2CC=C2N1: energy change 7.7 ± 0.6 kcal/mol  (ring closure (ring of 4))
→ C=CC(C=C)=[NH+]/C=C\[S-]: energy change 17.1 ± 0.6 kcal/mol  (ring opening)
→ C=C[C-]1[NH+]=C[C@H]2SC[C@@H]12: energy change 28.5 ± 0.6 kcal/mol  (ring closure (ring of 4))
→ C=CC1=C[CH-][S+]=CCN1: energy change 27.1 ± 0.6 kcal/mol  (hydrogen shift)
→ C=CC(=C/C)/N=C\C=S: energy change 15.8 ± 0.7 kcal/mol

From CC(/C=C/O)(CS)CCl
→ C/C(=C/CO)CCl.C=S: energy change 31.3 ± 0.6 kcal/mol
→ C[C@]1(CCl)CS[C@H](O)C1: energy change -17.8 ± 0.6 kcal/mol
→ C[C@]1(CCl)CS[C@@H]1CO: energy change -3.7 ± 0.6 kcal/mol
→ CC(CS)(CCl)CC=O: energy change -8.9 ± 0.6 kcal/mol  ([1,3] hydrogen shift)
→ C[C@]1(CCl)[C@H](S)[C@H]1CO: energy change 9.2 ± 0.6 kcal/mol
→ C=C(/C=C/O)CS.CCl: energy change 22.2 ± 0.6 kcal/mol  (loss of chloromethane)
→ C=S.CC(/C=C/O)CCl: energy change 28.0 ± 0.6 kcal/mol

From N=C/C(O)=C/CC[SiH3]
→ [NH2+]=C/C([O-])=C/CC[SiH3]: energy change 18.3 ± 0.6 kcal/mol  ([1,4] hydrogen shift)
→ C=CC(=O)C=N.C[SiH3]: energy change 19.5 ± 0.6 kcal/mol
→ N=CC(=O)CCC[SiH3]: energy change -1.2 ± 0.6 kcal/mol  ([1,3] hydrogen shift)
→ N=C[C@H](O)[C@H]1CC[SiH2]1: energy change 5.2 ± 0.6 kcal/mol
→ C=CC(O)C=N.C=[SiH2]: energy change 53.6 ± 0.6 kcal/mol
→ N/C=C(/O)[C@H]1C[C@@H]1[SiH3]: energy change 18.5 ± 0.6 kcal/mol

From N=C1CC(=O)NC1=N
→ N=C1CC(=O)N=C1N: energy change 0.5 ± 0.6 kcal/mol  ([1,3] hydrogen shift)
→ N=C1CC(O)=NC1=N: energy change 15.8 ± 0.6 kcal/mol  ([1,3] hydrogen shift)
→ N=C1NC(=O)[C@H]2N[C@@H]12: energy change 20.6 ± 0.6 kcal/mol
→ N#CC(=N)CC(N)=O: energy change 10.6 ± 0.6 kcal/mol
→ N=C(N)C(=N)C=C=O: energy change 22.2 ± 0.6 kcal/mol
→ CC(=O)NC(=N)C#N: energy change 9.9 ± 0.6 kcal/mol

From C=C(C)OC(C)(CC)SN
→ C/C=C(/C)SN.CC(C)=O: energy change 1.1 ± 0.7 kcal/mol  (loss of acetone)
→ C=C(CC)SN.CC(C)=O: energy change 2.1 ± 0.7 kcal/mol  (loss of acetone)
→ C/C=C(/C)SN.C=C(C)O: energy change 12.1 ± 0.7 kcal/mol
→ C=C(C)/[O+]=C(/C)CC.N[S-]: energy change 52.9 ± 2.1 kcal/mol  (dissociation)
→ C=C(C)OC(=C)CC.NS: energy change 23.7 ± 0.7 kcal/mol
→ C=C(C)O.C=C(CC)SN: energy change 13.2 ± 0.7 kcal/mol
→ C#CC.CCC(C)(O)SN: energy change 26.4 ± 0.7 kcal/mol

From CC/C(C)=C(\C)OCF
→ C=O.CC/C(C)=C(\C)F: energy change 14.4 ± 0.6 kcal/mol  (loss of formaldehyde)
→ CCC(C)(CF)C(C)=O: energy change -16.3 ± 0.6 kcal/mol  ([1,3] shift of a group)
→ C=C=C(C)CC.OCF: energy change 30.2 ± 0.6 kcal/mol